Isomers, calculated energies in eV (gas phase, no zero-point energy; best shapes found)

C/C([O-])=C/Br  0.00
C=C([O-])CBr  0.06 ± 0.02
C=C(O)[CH-]Br  1.23 ± 0.02
[CH-]=C(O)CBr  1.75 ± 0.02

---

OC1=NCCCC1  0.00
C=NC(=O)CCC  0.74 ± 0.02
C/C=C/C(O)=N\C  0.86 ± 0.02
C=C/C(O)=N\CC  0.93 ± 0.02
C/C=C\C(O)=N/C  0.96 ± 0.02
CCC1CN=C1O  1.13 ± 0.02
C/N=C(/O)C1CC1  1.22 ± 0.02
C=N/C(O)=C\CC  1.33 ± 0.02
C=[NH+]/C([O-])=C\CC  2.17 ± 0.02

---

C=C([O-])CS(C)(=O)=O  0.00
C=C(CS(=O)[O-])OC  0.31 ± 0.03
C=C(O)C=S(C)(=O)[O-]  0.32 ± 0.02
C=S(=O)([O-])CC(C)=O  0.41 ± 0.03
[CH-]=C(O)CS(C)(=O)=O  1.85 ± 0.02
C=C([O-])CS(=C)(=O)O  2.25 ± 0.03

---

CC1=C(Br)CC(=O)N1P  0.00
CC1=C(Br)CC(=P)N1O  2.62 ± 0.03
CC1=C(Br)CC2(P)ON12  3.07 ± 0.03

---

C/C=C(\BO)C(=O)OCCO  0.00
C/C=C(\BO)C1(O)OCCO1  0.51 ± 0.03
CC(OCCO)C(BO)=C=O  0.76 ± 0.03

---

CC/C([O-])=C/P(C)C  0.00
C[CH-]/C(O)=C/P(C)C  1.15 ± 0.02
CC/C(=C/[P-]C)OC  1.76 ± 0.02
[CH-]=C(CC)OP(C)C  1.89 ± 0.03
[CH2-]/C(=C/P(C)C)OC  1.93 ± 0.02

---

C=C=NC(C)(C)C(=O)CC  0.00
C#CNC(C)(C)C(=O)CC  0.61 ± 0.03
CCC1(C=C=N)OC1(C)C  0.78 ± 0.03
CCC(OC=C=N)=C(C)C  1.15 ± 0.03
C#CN1C(C)(C)C1(O)CC  1.50 ± 0.03
CCC1(O)C=C=NC1(C)C  2.19 ± 0.09

---

N[Si]1(S)NC=CCS1  0.00
N[SiH]1SCC=CN1S  1.71 ± 0.02
N[SiH](S)N1C=CCS1  1.72 ± 0.02
N[SiH](S)/N=C/C=C\S  1.77 ± 0.02
N[SiH]([S-])[N+]1=CCCS1  1.82 ± 0.03
[NH3+][SiH]([S-])N1C=CCS1  2.05 ± 0.02

---

C=C([O-])CC  0.00
CC/C=C\[O-]  0.14 ± 0.01
C/C=C(\C)[O-]  0.20 ± 0.01
C=C(O)[CH-]C  1.33 ± 0.01
[CH2-]CC(C)=O  1.59 ± 0.01
[CH-]=C(O)CC  1.77 ± 0.01
C=C([CH2-])OC  1.96 ± 0.01
[CH2-]C1(O)CC1  2.40 ± 0.01

---

CCC[C@H]1OB[C@H]1O  0.00
B/C(O)=C(\O)CCC  0.94 ± 0.02
BC(O)C(=O)CCC  0.98 ± 0.02
BC(O)/C(O)=C/CC  1.50 ± 0.02